Easiest reactions found, calculated (electronic energies, gas phase; reactants and products apart; closed-shell steps only; machine-learned potential)

reaction, barrier, reaction energy (kJ/mol)
BrCBr.CC(=O)O >> CC(O)(Br)OCBr  255 ± 2  27 ± 2
BrCBr.CC(=O)O >> CC(O)(O)C(Br)Br  295 ± 2  3 ± 2
BrCBr.CC(=O)O >> CC(=O)C(Br)Br.O  302 ± 2  43 ± 2
C=CCCBr.CC(=O)O >> CC(=O)OC(C)CCBr  135 ± 3  -75 ± 3
C=CCCBr.CC(=O)O >> CC(=O)OCCCCBr  160 ± 3  -65 ± 3
C=CCCBr.CC(=O)O >> CC(O)(O)C/C=C\CBr  185 ± 3  -6 ± 3
C=CCCBr.CC(=O)O >> CC(O)(O)C/C=C/CBr  189 ± 3  -10 ± 3
C=CCCBr.CC(=O)O >> C=C(O)OCCCCBr  224 ± 3  55 ± 3
CBr.CC(=O)O >> Br.COC(C)=O  261 ± 2  27 ± 2
CBr.CC(=O)O >> COC(C)(O)Br  270 ± 2  45 ± 2
CBr.CC(=O)O >> CC(=O)CBr.O  326 ± 2  47 ± 2
CBr.CC(=O)O >> CC(O)(O)CBr  327 ± 2  2 ± 2
CC(=O)O.FC(F)CBr >> CC(O)(Br)OCC(F)F  290 ± 3  44 ± 3
CC(=O)O.FC(F)CBr >> CC(O)(O)C(Br)C(F)F  320 ± 3  15 ± 3
CC(=O)O.FC(F)CBr >> CC(O)(O)C(F)(F)CBr  336 ± 3  1 ± 3
CC(=O)O.Nc1ccc(CBr)cc1 >> CC(=O)O.N=C1C=CC(CBr)=CC1  152 ± 4  114 ± 4
CC(=O)O.Nc1ccc(CBr)cc1 >> CC(=O)OC1CC(N)=CC=C1CBr  189 ± 4  60 ± 4
CC(=O)O.Nc1ccc(CBr)cc1 >> C=C(O)OC1(N)C=CC(CBr)=CC1  250 ± 4  187 ± 4
CC(=O)O.NC(=O)CBr >> CC(=O)OC(N)(O)CBr  49 ± 3  15 ± 3
CC(=O)O.NC(=O)CBr >> CC(O)(O)O/C(N)=C/Br  175 ± 3  106 ± 3
CC(=O)O.NC(=O)CBr >> C=C(O)OC(N)(O)CBr  184 ± 3  127 ± 3
CC(=O)O.NC(=O)CBr >> CC(O)(O)OC(=N)CBr  200 ± 3  48 ± 3
CC(=O)O.NC(=O)CBr >> CC(O)(O)NC(=O)CBr  222 ± 3  1 ± 3
CC(=O)O.ClCBr >> Br.CC(=O)OCCl  218 ± 2  11 ± 2
CC(=O)O.ClCBr >> CC(O)(Cl)OCBr  275 ± 2  24 ± 2
CC(=O)O.ClCBr >> CC(O)(O)C(Cl)Br  300 ± 2  3 ± 2
CC(=O)O.ClCBr >> CC(=O)C(Cl)Br.O  307 ± 2  43 ± 2
B.BrCc1cccs1 >> BC1(CBr)CC=CS1  10 ± 2  -51 ± 2
B.BrCc1cccs1 >> [BH2-]=C1C=C[S+]=C1CBr.[H][H]  45 ± 2  -27 ± 2
B.BrCc1cccs1 >> [BH2-]=C1C=CC(CBr)=[S+]1.[H][H]  48 ± 2  -41 ± 2
B.BrCc1cccs1 >> BC1C[CH-][S+]=C1CBr  108 ± 3  87 ± 2
B.BrCc1cccs1 >> BrCC12[BH2-][S+]1CC=C2  134 ± 2  -110 ± 2
B.BrCc1cccs1 >> BrCC1[BH2-][S+]=CC=C1  139 ± 2  -79 ± 2